[1,4] shift of a group, calculated (gas phase, electronic energies; machine-learned potential, ±0.5 kcal/mol)

barrier, reaction energy in kcal/mol
NCC1C[OH+]1 → OC1C[NH2+]C1: 12, -36
CSC(=O)C[NH2+]C(C)=O → C/[S+]=C(/CN)OC(C)=O: 13, 11
NC(=O)C1C[OH+]1 → [NH2+]=C1OCC1O: 17, -26
O=[N+]([O-])C1C[OH+]1 → O=[N+]1OCC1O: 22, -26
NC(=O)C1C[OH+]1 → O=C1[NH2+]CC1O: 28, -20
O=C(O)C1C[OH+]1 → OC1COC1=[OH+]: 30, -4
FCC1C[OH+]1 → OC1C[F+]C1: 32, 20
C=CC(Cl)(Cl)C(Cl)=C=S → C=C/C(Cl)=C(/Cl)[C]SCl: 35, 7
COCC1C[OH+]1 → C[O+]1CC(O)C1: 37, -5
C1O[C@H]1[C@@H]1C[OH+]1 → O[C@H]1C[O+]2C[C@H]12: 38, -6